Lowest calculated barriers found (gas phase, no zero-point energy; relative to separate molecules; products apart, ions in contact; closed-shell steps only; machine-learned potential)

Reactions of O=C=CS.P

| product | reaction energy (kJ/mol) | barrier (kJ/mol) | kind |
|---|---|---|---|
| O=CC(P)S | -102 ± 2 | 147 ± 2 | addition |
| O=C(P)CS | -111 ± 2 | 203 ± 2 | addition |


Reactions of C=CO.CN(C)/C=C/C1CC1

| product | reaction energy (kJ/mol) | barrier (kJ/mol) | kind |
|---|---|---|---|
| CN(C)CC(CC=O)C1CC1 | -108 ± 3 | 148 ± 3 | addition |
| C[C@H](O)[C@@H](C=C1CC1)N(C)C | -36 ± 3 | 197 ± 3 | addition |
| C=COC(CN(C)C)C1CC1 | -43 ± 3 | 239 ± 3 | addition |


Reactions of C1=CC2=C(CC2)O1.FC1C=CNO1

| product | reaction energy (kJ/mol) | barrier (kJ/mol) | kind |
|---|---|---|---|
| F[C@H]1ON=C[C@@H]1[C@]12CC[C@H]1C=CO2 | -203 ± 4 | 91 ± 4 | addition |
| F[C@H]1ON=C[C@@H]1[C@H]1COC2=C1CC2 | -107 ± 4 | 123 ± 4 | addition |
| F[C@H]1ON=C[C@H]1[C@H]1COC2=C1CC2 | -100 ± 4 | 131 ± 4 | addition |
| FC1=C[C@H]([C@H]2CC3=C(CC3)O2)NO1 | -25 ± 4 | 215 ± 4 | addition |


Reactions of BrC1=NOCC1.SC=C=CCl

| product | reaction energy (kJ/mol) | barrier (kJ/mol) | kind |
|---|---|---|---|
| S=C/C(=C/Cl)C1(Br)CCON1 | -119 ± 3 | 90 ± 3 | addition |
| [SH+]=C/C(=C/Cl)C1(Br)CCO[N-]1 | +4 ± 9 | 114 ± 4 | addition |
| S=C/C(=C/Cl)N1OCCC1Br | -117 ± 3 | 131 ± 3 | addition |
| S[C@H](C#CCl)N1OCC[C@H]1Br | -15 ± 3 | 167 ± 3 | addition |


Reactions of C=CC(=[NH2+])OCOC

| product | reaction energy (kJ/mol) | barrier (kJ/mol) | kind |
|---|---|---|---|
| C[O+]1CC=C(N)OC1 | +122 ± 2 | 134 ± 2 | ring closure (ring of 6) |
| C=CC(=N)[OH+]COC | +201 ± 2 | 263 ± 2 | [1,3] hydrogen shift |
| C=CC(=[NH2+])OC.C=O | +50 ± 2 | 297 ± 3 | loss of formaldehyde |
| C=CC(=O)[NH2+]C.C=O | +49 ± 2 | 342 ± 2 | loss of formaldehyde |
| C=C=C(N)[OH+]COC | +270 ± 2 | 381 ± 2 | [1,3] hydrogen shift |


Reactions of C1=CCC=C1.CN(C)/C=C\[SiH3]

| product | reaction energy (kJ/mol) | barrier (kJ/mol) | kind |
|---|---|---|---|
| CN(C)C(C[SiH3])C1C=CC=C1 | -66 ± 3 | 109 ± 3 | addition |
| CN(C)CC([SiH3])C1C=CC=C1 | -73 ± 3 | 162 ± 3 | addition |
| CN(C)/C=C(\[SiH3])C1C=CCC1 | -70 ± 3 | 189 ± 3 | addition |
| CN(C)/C=C\[SiH2]C1CC=CC1 | -105 ± 3 | 243 ± 3 | addition |


Reactions of C1=CCC=C1.CN(C)/C=C/CC#N

| product | reaction energy (kJ/mol) | barrier (kJ/mol) | kind |
|---|---|---|---|
| CN(C)[C@H](/C=C\C#N)[C@@H]1C=CCC1 | -63 ± 4 | 141 ± 4 | addition |
| CN(/C=C/CC#N)CC1C=CCC1 | -79 ± 4 | 204 ± 9 | addition |


Reactions of C=C(C)N(C)CO

| product | reaction energy (kJ/mol) | barrier (kJ/mol) | kind |
|---|---|---|---|
| C=O.CN=C(C)C | +62 ± 2 | 137 ± 2 | loss of formaldehyde |
| C=C(C)NC.C=O | +72 ± 2 | 185 ± 2 | loss of formaldehyde |


Reactions of CBSC1=CCC1(C)S

| product | reaction energy (kJ/mol) | barrier (kJ/mol) | kind |
|---|---|---|---|
| C=C/C(SBC)=C(\C)S | -36 ± 3 | 137 ± 3 | ring opening |
| C=C/C(SBC)=C(/C)S | -34 ± 3 | 171 ± 3 | ring opening |
| CBS/C(=C/C)C(C)=S | -36 ± 3 | 273 ± 3 |  |


Reactions of F.O=C=Cc1ccc(Cl)cc1

| product | reaction energy (kJ/mol) | barrier (kJ/mol) | kind |
|---|---|---|---|
| O=C(F)Cc1ccc(Cl)cc1 | -117 ± 3 | 135 ± 3 | addition |
| O=C(F)/C=C1/C=CC(Cl)=CC1 | -12 ± 3 | 167 ± 4 | addition |
| O=C=CC1(F)C=CC(Cl)=CC1 | +94 ± 3 | 255 ± 3 | addition |
| O=C=CC1=CC=C(Cl)C(F)C1 | +75 ± 3 | 256 ± 3 | addition |
| FCc1ccc(Cl)cc1.[C-]#[O+] | -30 ± 3 | 258 ± 3 |  |
| O=C=CC1=C[C@H](F)[C@@H](Cl)C=C1 | +86 ± 3 | 269 ± 3 | addition |
| O=C=CC1=CCC(F)(Cl)C=C1 | +75 ± 3 | 278 ± 3 | addition |
| O=C=C[C@H]1C=CC(Cl)=C[C@@H]1F | +104 ± 3 | 280 ± 3 | addition |
| O=C=C[C@@H]1C=C[C@](F)(Cl)C=C1 | +102 ± 3 | 309 ± 3 | addition |


Reactions of CP1C=CON1.OCC(Cl)Br

| product | reaction energy (kJ/mol) | barrier (kJ/mol) | kind |
|---|---|---|---|
| CP1C[C@H](OC[C@@H](Cl)Br)ON1 | -82 ± 3 | 173 ± 3 | addition |
| CP1C[C@H](OC[C@H](Cl)Br)ON1 | -88 ± 3 | 192 ± 3 | addition |
| CP1NOC[C@H]1OC[C@H](Cl)Br | -25 ± 3 | 286 ± 3 | addition |


Reactions of C/C=C(\C)CN(C)C(N)=O

| product | reaction energy (kJ/mol) | barrier (kJ/mol) | kind |
|---|---|---|---|
| C/C=C(\C)C[NH+](C)C(=N)[O-] | +106 ± 3 | 189 ± 3 | [1,3] hydrogen shift |
| C/C=C(\C)CN(C)C(=N)O | +68 ± 3 | 196 ± 3 | [1,3] hydrogen shift |
| CCC1(C)CN(C)C(=O)N1 | -70 ± 3 | 273 ± 3 |  |
| C[C@H]1CN(C)C(=N)O[C@@H]1C | +23 ± 3 | 322 ± 3 |  |
| C=C1CN(C)[C@H](N)O[C@H]1C | +107 ± 3 | 340 ± 3 |  |
| C=NC/C(C)=C/C.N[C]O | +288 ± 3 | 374 ± 3 |  |